Easiest reactions found, calculated (gas phase, electronic energies; reactants and products apart; closed-shell steps only; ±0.7 kcal/mol)

# CCC/C=C(\Cl)CC
→ C=C.C=CC(Cl)CC: ΔE = 28.8 kcal/mol, activation energy 62.5 kcal/mol  (loss of ethylene)
→ CC=C=CCCC.Cl: ΔE = 31.5 kcal/mol, activation energy 65.6 kcal/mol  (loss of hydrogen chloride)

# C#CNCNS.CB1CC1C=O
→ C=C(NCNS)O/C=C1/CB1C: ΔE = -19.4 kcal/mol, activation energy 29.7 kcal/mol  (addition)
→ C#CNCN(S)[C@@H](O)[C@H]1CB1C: ΔE = -4.0 kcal/mol, activation energy 38.3 kcal/mol  (addition)